Calculated relative energies of isomers, kcal/mol (gas phase, electronic energies; best shapes found; ±0.5 kcal/mol)

| isomer | energy |
|---|---|
| CNCC(=O)CN | 0 |
| CNCC(=N)OC | 2 |
| CNCC(=N)CO | 4 |
| CN/C=C(\N)CO | 6 |
| CN/C=C(/N)CO | 11 |
| CNCC1(N)CO1 | 18 |
| CNC1(N)COC1 | 21 |

| isomer | energy |
|---|---|
| C/C(O)=C(\SC(C)Br)C(N)=O | 0 |
| CC(=O)/C(SC(C)Br)=C(/N)O | 4 |
| C/C(O)=C1\S[C@H](Br)C[C@]1(N)O | 19 |
| CC(=O)/C(SC(C)Br)=C(/[NH3+])[O-] | 29 |

| isomer | energy |
|---|---|
| C/N=C1\SCC1C | 0 |
| CNC1=C(C)CS1 | 13 |
| C/N=C/C(C)C=S | 13 |

| isomer | energy |
|---|---|
| C[C@H]1CC[C@](C)(SN)O1 | 0 |
| CC(=O)CCC(C)SN | 1 |
| C/C=C/CC(C)(O)SN | 11 |
| C/C=C\CC(C)(O)SN | 12 |
| C=CCCC(C)(O)SN | 15 |
| C=C(CCC(C)O)SN | 15 |

| isomer | energy |
|---|---|
| C=C(Br)N=C=O | 0 |
| C=NC(Br)=C=O | 29 |
| O=C(Br)C1=NC1 | 37 |
| O=C1N2CC12Br | 47 |
| OC1=NC/1=C/Br | 52 |
| OC1=C(Br)C=N1 | 65 |
| [CH]N1C(=O)C1Br | 94 |

| isomer | energy |
|---|---|
| NC[SiH](O)OCN=O | 0 |
| NC[SiH2]OC[N+](=O)[O-] | 48 |
| NC[SiH2]OCON=O | 49 |
| NC[SiH2]O/C=[N+](\[O-])O | 62 |
| NON1CO[SiH2]CO1 | 94 |